Isomers by computed energy, kJ/mol (electronic energies, gas phase; best shapes found; ±3 kJ/mol)

CC/C(=C/CF)C(=S)OC < CC[C@@]1(/C=C/F)S[C@H]1OC < CCC(/C=C/F)=C(/S)OC < CCC(/C=C\F)=C(\S)OC
0, 55, 58, 60

---

C[C@@H]1C[C@@H]2[C@H]1SCN2C < C=C(C)/C=C/N(C)CS < CC1=CC(N(C)CS)C1 < CC1=CC([NH+](C)C[S-])C1
0, 34, 94, 168

---

C=CNN=C=O < N=CN1CC1=O < O=CCC1N=N1 < O=C1CC2NN12 < O=C1C[C-]2N[NH+]12
0, 5, 58, 79, 273

---

CCCN(C)C(=O)OC < CNC1(OC)CCCO1 < CCCO/C(=N/C)OC
0, 94, 105